Calculated barriers (gas phase, no zero-point energy; relative to separate molecules; closed-shell steps only; machine-learned potential)

reaction, barrier (kcal/mol)
CCC(C)/C(C)=N/CN >> C=NC(=C)C(C)CC.N  46.3 ± 0.6
CCC(C)/C(C)=N/CN >> C=N.CCC(C)C(C)=N  57.6 ± 0.6
CCC(C)/C(C)=N/CN >> C/C=N/CN.C=CCC  84.5 ± 2.1
C/C=N\N=C/N.N=CSC(=O)O >> C/C=[NH+]\N=C/N.N=CSC(=O)[O-]  -7.4 ± 0.8
CC1CC=C1O.C[Si]1(C)C=C1 >> CC1=C(O)[C@@H]([C@H]2C[Si]2(C)C)C1  29.6 ± 0.8
NCN1CCC(=O)C1 >> OC12CCN(CN1)C2  49.0 ± 0.6
NCN1CCC(=O)C1 >> C=N.O=C1CCNC1  59.2 ± 0.6
NCN1CCC(=O)C1 >> CCN1CNC(=O)C1  74.5 ± 0.6
NCN1CCC(=O)C1 >> CN(CN)CC=C=O  89.4 ± 0.6
CC/C(C)=C/[SiH2]O >> C=C(C)CC.O=[SiH2]  58.3 ± 0.5
CC/C(C)=C/[SiH2]O >> CC[C@@H](C)[C@H]1O[SiH2]1  75.0 ± 0.5
CC/C(C)=C/[SiH2]O >> C.CCC#C[SiH2]O  109.3 ± 0.5
CC(C)=CSN1C=CCC1 >> C1=CN=CC1.CC(C)C=S  38.2 ± 0.7
CC(C)=CSN1C=CCC1 >> CC(C)=CSC1C=NCC1  40.0 ± 2.1